Computed reactions and barriers (gas phase, no zero-point energy; reactants and products apart; closed-shell steps only)

C=C1CN([NH2:4])[CH2:3][S:2]C1=[C:1]=C>>C=C(C[N+](=[CH2:3])[NH-:4])C([CH:1]=C)=[S:2]
broken S2-C3, N4-H5; formed C1-H5
ΔE +11.4 ± 0.7 kcal/mol; activation energy 49.5 ± 0.7 kcal/mol

---

NCC1[NH:1][CH2:2][P:3]1O>>NCC([N:1]=[CH2:2])[PH:3]O
broken N1-H4, C2-P3; formed P3-H4
ΔE -1.1 ± 0.5 kcal/mol; activation energy 46.5 ± 0.5 kcal/mol

NC[CH:1]1[NH:2][CH2:3][P:4]1O>>NC[CH:1]=[NH:2].O[P:4]=[CH2:3]
broken C1-P4, N2-C3
ΔE +14.3 ± 0.5 kcal/mol; activation energy 62.4 ± 2.1 kcal/mol

---

CC(F)(C#N)[O:3][C:1](C)(C)[OH:2]>>CC(F)(C#N)[OH:3].C[C:1](C)=[O:2]
broken C1-O3, O2-H4; formed O3-H4
ΔE +8.1 ± 0.7 kcal/mol; activation energy 40.6 ± 0.7 kcal/mol

CC(F)(C#N)[O:3][C:2](C)(O)[CH3:1]>>CC(F)(C#N)[OH:3].C[C:2](O)=[CH2:1]
broken C1-H4, C2-O3; formed O3-H4
ΔE +19.1 ± 0.7 kcal/mol; activation energy 49.7 ± 0.7 kcal/mol

CC(C)(O)O[C:1](C#N)([CH3:2])[F:3]>>CC(C)(O)O[C:1](C#N)=[CH2:2].[FH:3]
broken C1-F3, C2-H4; formed F3-H4
ΔE +16.6 ± 0.7 kcal/mol; activation energy 59.2 ± 0.7 kcal/mol

CC(C)(OC(C)(F)[C:2]#[N:3])[OH:1]>>CC1(C)OC(C)(F)[C:2](=[NH:3])[O:1]1
broken O1-H4; formed O1-C2, N3-H4
ΔE -12.4 ± 0.7 kcal/mol; activation energy 61.6 ± 0.7 kcal/mol

CC(F)(C#N)O[C:1](C)([CH3:2])[OH:3]>>CC(F)(C#N)O[C:1](C)=[CH2:2].[OH2:3]
broken C1-O3, C2-H4; formed O3-H4
ΔE +20.0 ± 0.7 kcal/mol; activation energy 72.7 ± 0.7 kcal/mol

CC(F)(C#N)O[C:1](C)([CH3:2])[OH:3]>>CC(F)(C#N)O[C:1](C)=[O:3].[CH4:2]
broken C1-C2, O3-H4; formed C2-H4
ΔE +1.4 ± 0.7 kcal/mol; activation energy 84.5 ± 0.7 kcal/mol

---

CC[C:4]#C[O:3][N:2]=[CH2:1]>>CC[CH:4]=C=[O:3].[CH:1]#[N:2]
broken C1-H5, N2-O3; formed C4-H5
ΔE -59.0 ± 0.5 kcal/mol; activation energy 9.8 ± 0.5 kcal/mol

C=[N:1][O:2]C#[C:3]CC>>C=[N:1][C:3](=C=[O:2])CC
broken N1-O2; formed N1-C3
ΔE -58.5 ± 0.5 kcal/mol; activation energy 18.3 ± 2.1 kcal/mol

---

F[CH:3]1SC[C:2]1=[NH:1].O=COC1CN1>>F[CH2:3]SC[C:2]#[N:1].O=COC1CN1
broken N1-H4, C2-C3; formed C3-H4
ΔE -11.6 ± 0.8 kcal/mol; activation energy 49.6 ± 0.8 kcal/mol

N=[C:2]1C(F)S[CH2:3]1.O=COC1C[NH:1]1>>N=[C:2]([C@@H](F)S[CH3:3])[N:1]1C[C@H]1OC=O
broken N1-H4, C2-C3; formed N1-C2, H4-C3
ΔE -24.4 ± 0.8 kcal/mol; activation energy 52.2 ± 0.8 kcal/mol

N=[C:2]1CS[CH:3]1F.O=COC1C[NH:1]1>>N=[C:2](CS[CH2:3]F)[N:1]1CC1OC=O
broken N1-H4, C2-C3; formed N1-C2, H4-C3
ΔE -22.7 ± 0.8 kcal/mol; activation energy 59.5 ± 0.8 kcal/mol

---

CC1=C=[C:1](N)[CH2:2][C:3]2(C)C[N:4]12>>C/C(C#[C:1]N)=[N:4]/C[C:3](C)=[CH2:2]
broken C1-C2, C3-N4
ΔE -10.1 ± 0.7 kcal/mol; activation energy 27.0 ± 0.8 kcal/mol

CC1=[C:1]=C([NH2:2])CC2(C)CN12>>CC1=[CH:1]C(=[NH:2])CC2(C)CN12
broken N2-H3; formed C1-H3
ΔE -38.8 ± 0.7 kcal/mol; activation energy 30.0 ± 0.7 kcal/mol

CC1=[C:1]=C(N)[CH2:2][C:3]2(C)C[N:4]12>>CC1=[N:4]C[C:3](C)=[CH:2]C(N)=[CH:1]1
broken C2-H5, C3-N4; formed C1-H5
ΔE -54.9 ± 0.7 kcal/mol; activation energy 50.8 ± 0.7 kcal/mol

CC12C[C:2](N)=C=[C:1](C)[N:4]1[CH2:3]2>>C[C@]1(C[C@@H:2](N)C#[C:1]C)[CH:3]=[N:4]1
broken C1-N4, C3-H5; formed C2-H5
ΔE +11.4 ± 0.7 kcal/mol; activation energy 54.4 ± 0.7 kcal/mol

CC1=C=C(N)C[C:1]2(C)[CH2:2][N:3]12>>CC1=C=C(N)C[CH:1](C)[CH:2]=[N:3]1
broken C1-N3, C2-H4; formed C1-H4
ΔE -17.9 ± 0.7 kcal/mol; activation energy 67.9 ± 0.8 kcal/mol

---

OCC1=C[C@H:1](F)[C@@H:2]1Cl>>OCC(/C=[CH:1]/F)=[CH:2]/Cl
broken C1-C2
ΔE -8.7 ± 0.6 kcal/mol; activation energy 37.5 ± 0.6 kcal/mol

OC[C:1]1=C[C@H:2]([F:3])[C@@H]1Cl>>OC[C@@:1]1([F:3])C=[CH:2][C@@H]1Cl
broken C2-F3; formed C1-F3
ΔE -1.4 ± 0.6 kcal/mol; activation energy 55.2 ± 0.6 kcal/mol

O[CH2:1]C1=C[C@H:2]([F:3])[C@@H]1Cl>>O/[CH:1]=C1\C=[CH:2]C1Cl.[FH:3]
broken C1-H4, C2-F3; formed F3-H4
ΔE +10.4 ± 0.6 kcal/mol; activation energy 65.5 ± 0.6 kcal/mol

---

CC/C(=C\S)C(O)[C:1](C)([CH3:2])[F:3]>>CC/C(=C\S)C(O)[C:1](C)=[CH2:2].[FH:3]
broken C1-F3, C2-H4; formed F3-H4
ΔE +17.0 ± 0.8 kcal/mol; activation energy 50.9 ± 0.8 kcal/mol

CC(C)(F)C(O)/C(=C/[SH:3])[CH2:2][CH3:1]>>CC(C)(F)C(O)C(C=[S:3])=[CH2:2].[CH4:1]
broken C1-C2, S3-H4; formed C1-H4
ΔE +16.4 ± 0.8 kcal/mol; activation energy 65.8 ± 0.8 kcal/mol

CC/C(=[CH:1]\S)[CH:2](O)[C:3](C)(F)[CH3:4]>>CC/C([CH2:1]S)=[CH:2]/O.C[C:3](F)=[CH2:4]
broken C2-C3, C4-H5; formed C1-H5
ΔE +24.9 ± 0.8 kcal/mol; activation energy 66.8 ± 0.8 kcal/mol

CC/C(=C\[SH:1])[CH:2](C(C)(C)F)[OH:3]>>CC/C(C=[S:1])=[CH:2]/C(C)(C)F.[OH2:3]
broken S1-H4, C2-O3; formed O3-H4
ΔE +11.7 ± 0.8 kcal/mol; activation energy 71.3 ± 0.8 kcal/mol

CC/[C:1](=C\S)[CH:2](C(C)(C)F)[OH:3]>>CC(C)(F)[CH:2]=[O:3].CC/[CH:1]=C\S
broken C1-C2, O3-H4; formed C1-H4
ΔE +17.6 ± 0.8 kcal/mol; activation energy 78.2 ± 0.8 kcal/mol

CC/[C:1](C(O)C(C)(F)[CH3:3])=[CH:2]\S>>CC[C@@H:1]1[C@H](O)[C@](C)(F)[CH2:3][C@H:2]1S
broken C3-H4; formed C1-H4, C2-C3
ΔE -14.3 ± 0.8 kcal/mol; activation energy 111.6 ± 0.8 kcal/mol

---

C=CCC(C)[S:1][NH:2][O:3]C>>C=CCC(C)[S:1](=[NH:2])[O:3]C
broken N2-O3; formed S1-O3
ΔE -12.9 ± 0.6 kcal/mol; activation energy 43.8 ± 2.1 kcal/mol

C=CC[CH:1]([CH3:2])[S:3]NOC>>C=CC[CH:1]=[CH2:2].CON[SH:3]
broken C1-S3, C2-H4; formed S3-H4
ΔE +27.1 ± 0.6 kcal/mol; activation energy 75.8 ± 2.1 kcal/mol

CO[NH:3]SC(C)C[CH:2]=[CH2:1]>>CO[N:3]1SC(C)C[CH2:2][CH2:1]1
broken N3-H4; formed C1-N3, C2-H4
ΔE -16.3 ± 0.6 kcal/mol; activation energy 76.6 ± 0.7 kcal/mol

C=CCC(C)S[NH:1][O:2][CH3:3]>>C=CCC(C)S[NH+:1]([O-:2])[CH3:3]
broken O2-C3; formed N1-C3
ΔE +11.6 ± 0.6 kcal/mol; activation energy 78.0 ± 0.7 kcal/mol

---

COC(C)[SiH3:3].N=C1C(C#[N:1])=[N:2]1>>COC(C)[SiH2:3][N:1]=C=C1C(=N)[NH:2]1
broken Si3-H4; formed N1-Si3, N2-H4
ΔE -22.7 ± 0.8 kcal/mol; activation energy 44.5 ± 2.1 kcal/mol

COC(C)[SiH3:3].N=C1C(C#[N:1])=[N:2]1>>COC(C)[SiH2:3][N:2]1C(=N)C1=C=[NH:1]
broken Si3-H4; formed N1-H4, N2-Si3
ΔE -21.0 ± 0.8 kcal/mol; activation energy 52.2 ± 0.8 kcal/mol

---

C[C:1]1([N:2]=O)C=[CH:3]1>>C[C:1]1=C[CH:3]1[N:2]=O
broken C1-N2; formed N2-C3
ΔE -3.3 ± 0.4 kcal/mol; activation energy 29.4 ± 0.4 kcal/mol

---

C1C[C:1]2=C(O1)[PH:2]2>>C1C[CH:1]2C(=[P:2]2)O1
broken P2-H3; formed C1-H3
ΔE -15.6 ± 0.4 kcal/mol; activation energy 31.9 ± 0.4 kcal/mol